Addition: 6 computed examples (gas phase, no zero-point energy; relative to separate molecules; closed-shell steps only)

(barrier, reaction energy; eV)
C[C@@H]1N[C@]1(O)Br.O=CCC(O)=S → C[C@@H]1N([C@@H](O)CC(O)=S)[C@]1(O)Br: 1.29 ± 0.04, -0.79 ± 0.04
CC1=C(N=S)N(C)O1.C[C@@H]1C[C@@]1(F)S → C[C@@H]1[C@@H](S/N=C2\[C@@H](C)ON2C)[C@@]1(F)S: 1.68 ± 0.10, -1.50 ± 0.10
C=C1C(Cl)N1C.C=C[C@@H]1C[C@H]1Br → CN1[C@H](Cl)[C@@H]1CC/C=C1/C[C@H]1Br: 1.65 ± 0.04, -1.02 ± 0.04
C=CC=C.COP(=O)(OC)OC → C=CCCCOP(=O)(OC)OC: 3.13 ± 0.09, -0.97 ± 0.04
COP(=O)(OC)OCCC(C)=O.NN → COP(O)(NN)(OC)OCCC(C)=O: 1.94 ± 0.04, 0.52 ± 0.04
CC(F)SC=O.SC1=CN1 → C[C@@H](F)SCO[C@]1(S)C=N1: 1.04 ± 0.03, -1.29 ± 0.03